Computed reactions, easiest found (gas phase, electronic energies; reactants and products apart; closed-shell steps only; from a machine-learned potential)

{"reactant": "CN(C=O)C(=O)ON", "reactions_kcal_mol": [{"product": "CN1C(=O)ONC1O", "barrier": 43.5, "reaction_energy": 2.1, "error": 0.6}, {"product": "CN(C=O)C1(O)NO1", "barrier": 63.8, "reaction_energy": 24.5, "error": 0.6}]}

{"reactant": "C[C@@H]1C[C@](Cl)(C#N)C(=N)O1", "reactions_kcal_mol": [{"product": "CC(CC(Cl)=C=N)OC#N", "barrier": 59.9, "reaction_energy": 40.2, "error": 0.7}, {"product": "CC1C=C(C#N)C(=N)O1.Cl", "barrier": 60.5, "reaction_energy": 7.5, "error": 0.7, "type": "loss of hydrogen chloride"}, {"product": "C=CCC(Cl)(C#N)C(N)=O", "barrier": 62.3, "reaction_energy": -1.9, "error": 0.7}, {"product": "C=CCC(Cl)(C#N)C(=N)O", "barrier": 65.6, "reaction_energy": 11.8, "error": 0.7}, {"product": "CC(O)CC(Cl)(C#N)C#N", "barrier": 73.0, "reaction_energy": 13.3, "error": 0.7}]}

{"reactant": "C=C(P)OC(C)C", "reactions_kcal_mol": [{"product": "C=CC.CC(=O)P", "barrier": 46.4, "reaction_energy": 7.9, "error": 0.5, "type": "loss of propene"}, {"product": "CC(C)OC1CP1", "barrier": 55.8, "reaction_energy": 1.2, "error": 2.1}, {"product": "C=C=P.CC(C)O", "barrier": 56.9, "reaction_energy": 25.7, "error": 0.5}, {"product": "CC(=P)OC(C)C", "barrier": 60.0, "reaction_energy": -6.9, "error": 0.5, "type": "[1,3] hydrogen shift"}, {"product": "C=C(O)P.C=CC", "barrier": 65.8, "reaction_energy": 19.0, "error": 0.5, "type": "loss of propene"}, {"product": "C#CP.CC(C)O", "barrier": 79.2, "reaction_energy": 29.6, "error": 0.5}]}

{"reactant": "NC1=CCC(=O)N1", "reactions_kcal_mol": [{"product": "NC1=CCC(O)=N1", "barrier": 51.9, "reaction_energy": 9.2, "error": 0.5, "type": "[1,3] hydrogen shift"}, {"product": "N=C(N)/C=C\\C=O", "barrier": 54.2, "reaction_energy": 23.8, "error": 0.5}, {"product": "[NH3+]C1=CCC([O-])=N1", "barrier": 59.9, "reaction_energy": 46.7, "error": 0.5, "type": "[1,3] hydrogen shift"}, {"product": "N=C1CCC(=O)N1", "barrier": 64.9, "reaction_energy": -11.7, "error": 0.5, "type": "[1,3] hydrogen shift"}, {"product": "[NH-]C1=CCC(=O)[NH2+]1", "barrier": 73.3, "reaction_energy": 53.4, "error": 0.5, "type": "[1,3] hydrogen shift"}, {"product": "Nc1ccc(O)[nH]1", "barrier": 73.9, "reaction_energy": 12.0, "error": 0.5, "type": "[1,3] hydrogen shift"}, {"product": "C=C/C(N)=N\\C=O", "barrier": 86.2, "reaction_energy": 19.2, "error": 2.1}, {"product": "N=C1N[C@@]2(O)C[C@@H]12", "barrier": 91.3, "reaction_energy": 50.8, "error": 0.5}]}

{"reactant": "CN/C=C(/C)S.FC1C=CN=C1", "reactions_kcal_mol": [{"product": "CN[C@@H](C(C)=S)[C@@H]1NC=C[C@H]1F", "barrier": 10.3, "reaction_energy": -24.5, "error": 0.9, "type": "addition"}, {"product": "CN[C@@H]1[C@@H]2N=C[C@@H]([C@H]2F)[C@]1(C)S", "barrier": 14.8, "reaction_energy": -30.8, "error": 0.9, "type": "[4+2] cycloaddition"}, {"product": "CN[C@@H]1[C@@H]2N=C[C@@H]([C@@H]2F)[C@]1(C)S", "barrier": 15.9, "reaction_energy": -31.5, "error": 0.9, "type": "[4+2] cycloaddition"}, {"product": "CN[C@@H](C(C)=S)[C@H]1CN=C[C@H]1F", "barrier": 20.3, "reaction_energy": -24.4, "error": 0.8, "type": "addition"}, {"product": "C/C(S)=C/N(C)[C@@H]1N=CC[C@H]1F", "barrier": 24.7, "reaction_energy": -26.7, "error": 0.9, "type": "addition"}]}

{"reactant": "CO[SiH](C)S.OCPNCS", "reactions_kcal_mol": [{"product": "CO[Si](C)(S)OCPNCS.[H][H]", "barrier": 39.5, "reaction_energy": -19.3, "error": 0.8}, {"product": "CO[Si](C)(S)SCNPCO.[H][H]", "barrier": 49.6, "reaction_energy": -8.3, "error": 0.8}]}

{"reactant": "CCC(F)=C=O", "reactions_kcal_mol": [{"product": "O=CC1(F)CC1", "barrier": 52.3, "reaction_energy": -6.4, "error": 0.5}, {"product": "C=C(F)C(C)=O", "barrier": 75.7, "reaction_energy": -19.8, "error": 0.5, "type": "[1,3] shift of a group"}, {"product": "C=C.OC#CF", "barrier": 78.2, "reaction_energy": 65.6, "error": 0.4, "type": "loss of ethylene"}, {"product": "OC1=C(F)CC1", "barrier": 79.2, "reaction_energy": 0.2, "error": 0.5}]}

{"reactant": "CC(O)(F)C(F)=C=C1CCO1", "reactions_kcal_mol": [{"product": "CC(=O)C(F)=C=C1CCO1.F", "barrier": 49.0, "reaction_energy": 8.4, "error": 0.8, "type": "loss of hydrogen fluoride"}, {"product": "C=C.CC(O)(F)C(F)=C=C=O", "barrier": 57.1, "reaction_energy": 5.5, "error": 0.8, "type": "retro-[2+2] cycloaddition"}, {"product": "CC(=O)F.FC#CC1CCO1", "barrier": 57.5, "reaction_energy": 25.6, "error": 0.8}, {"product": "CC(O)(F)C#CC1=CCO1.F", "barrier": 60.4, "reaction_energy": 18.2, "error": 0.8, "type": "loss of hydrogen fluoride"}, {"product": "C[C@@]1(F)OC([C@@H]2CCO2)=C1F", "barrier": 83.7, "reaction_energy": 10.9, "error": 0.9}, {"product": "C.O=C(F)C(F)=C=C1CCO1", "barrier": 90.8, "reaction_energy": 7.1, "error": 0.8, "type": "loss of methane"}]}